Easiest reactions found, calculated (electronic energies, gas phase; relative to separate molecules; products apart, ions in contact; closed-shell steps only)

C=c1nnn(C)c1=C=N.CS/C(S)=C\F

| product | barrier (kcal/mol) | reaction energy (kcal/mol) | kind |
|---|---|---|---|
| CS/C(=C\F)SC(=N)c1c(C)nnn1C | 7.8 ± 1.1 | -65.5 ± 1.1 | addition |
| C=C1N=N[N+](C)=C1C=N.CS/C([S-])=C\F | 12.6 ± 2.3 | -9.8 ± 2.3 | hydrogen transfer between molecules |

CC[C@H]1ONC2=N[C@@H]21

| product | barrier (kcal/mol) | reaction energy (kcal/mol) | kind |
|---|---|---|---|
| CCC(=O)CN=C=N | 13.8 ± 0.6 | -93.2 ± 0.6 |  |
| CCC1[CH-][N+]#CNO1 | 18.9 ± 0.6 | -17.9 ± 0.6 | ring opening |
| CC[C@H]1O[C@@H]1N=C=N | 22.4 ± 2.1 | -70.3 ± 0.6 |  |
| CCc1cc(=N)[nH]o1 | 46.1 ± 0.6 | -67.1 ± 0.6 |  |

C=C(C)S/N=C(\Cl)CC

| product | barrier (kcal/mol) | reaction energy (kcal/mol) | kind |
|---|---|---|---|
| CC/C(Cl)=N\CC(C)=S | 57.8 ± 2.1 | -0.7 ± 0.6 | [1,3] shift of a group |
| C=C1CC(CC)=NS1.Cl | 67.6 ± 0.6 | 0.4 ± 0.6 | loss of hydrogen chloride |
| C=C(C)SN/C(Cl)=C/C | 69.5 ± 0.6 | 11.8 ± 0.6 | [1,3] hydrogen shift |
| C=C1CC(Cl)(CC)NS1 | 76.6 ± 2.1 | -5.0 ± 0.6 |  |

C#CSN(CC)C(C)=C=CC

| product | barrier (kcal/mol) | reaction energy (kcal/mol) | kind |
|---|---|---|---|
| C/C=C(C=C=S)\C(C)=N/CC | 17.7 ± 0.8 | -45.6 ± 0.8 | [3,3] sigmatropic shift |
| C=C=S.CC=C=C(C)/N=C/C | 31.3 ± 0.8 | -6.6 ± 0.8 |  |

PC1=C2C(=S)CC2O1

| product | barrier (kcal/mol) | reaction energy (kcal/mol) | kind |
|---|---|---|---|
| O=C(P)C1=CCC1=S | 13.1 ± 0.6 | -43.7 ± 0.6 | ring opening |
| P=C1OC2CC(S)=C12 | 14.2 ± 0.6 | 3.9 ± 0.6 | [1,5] hydrogen shift |
| P[C@]12O[C@H]1CC1=C2S1 | 34.2 ± 0.6 | 14.5 ± 0.6 |  |
| P=C1O[C@H]2CC(=S)[C@@H]12 | 46.0 ± 0.6 | -27.8 ± 0.6 | [1,3] hydrogen shift |

O=C1ON=C1Cl.[SiH3]C1C=CN1

| product | barrier (kcal/mol) | reaction energy (kcal/mol) | kind |
|---|---|---|---|
| O=C(/C(Cl)=N\O)N1C=CC1[SiH3] | 8.2 ± 0.8 | -36.7 ± 0.8 |  |
| O=C1O[N-][C@]1(Cl)[C@@H]1C=[NH+][C@H]1[SiH3] | 10.3 ± 0.8 | 8.6 ± 0.8 | addition |
| O[C@]1([C@H]2C=N[C@@H]2[SiH3])ON=C1Cl | 18.7 ± 0.8 | -19.9 ± 0.8 | addition |
| O[C@]1([C@@H]2C=C([SiH3])N2)ON=C1Cl | 27.5 ± 0.8 | -17.6 ± 0.8 | addition |